Calculated reaction path (gas phase, electronic energies; ±0.5 kcal/mol)

CCN(C)N(C)O → C/C=[N+](\C)[N-]C.O (loss of water)

19
reactant, positions in Å
C 0.420 1.341 1.789
C 0.302 0.933 0.331
N 0.035 -0.503 0.202
C 1.244 -1.289 0.378
N -0.576 -0.891 -1.001
C -1.962 -0.457 -1.047
O 0.069 -0.217 -2.130
H -0.482 1.070 2.335
H 1.267 0.863 2.277
H 0.561 2.417 1.864
H 1.210 1.204 -0.218
H -0.519 1.477 -0.129
H 2.008 -1.038 -0.369
H 1.655 -1.100 1.367
H 0.991 -2.342 0.298
H -2.077 0.628 -1.025
H -2.396 -0.833 -1.968
H -2.470 -0.898 -0.193
H 0.466 -0.951 -2.603

19
transition state, 31 kcal/mol above the reactant
C 0.542 1.230 1.699
C -0.259 0.816 0.486
N -0.158 -0.631 0.172
C 0.928 -1.435 0.727
N -0.790 -1.175 -0.746
C -1.753 -0.356 -1.461
O 1.050 -0.092 -1.849
H 0.214 0.723 2.605
H 1.605 1.059 1.554
H 0.395 2.299 1.845
H 0.099 1.289 -0.428
H -1.318 1.027 0.634
H 1.814 -1.111 0.179
H 1.012 -1.273 1.796
H 0.708 -2.469 0.493
H -1.213 0.468 -1.923
H -2.198 -0.988 -2.219
H -2.527 0.000 -0.778
H 1.594 0.031 -2.631

19
product, -11 kcal/mol relative to the reactant
C 0.569 1.099 1.558
C -0.395 0.552 0.553
N -0.324 -0.709 0.126
C 0.792 -1.541 0.586
N -1.123 -1.348 -0.699
C -2.199 -0.509 -1.146
O 2.135 0.931 -1.345
H 0.456 0.634 2.541
H 1.609 0.986 1.252
H 0.379 2.162 1.681
H 1.186 0.943 -1.182
H -1.247 1.128 0.242
H 1.727 -1.132 0.211
H 0.807 -1.562 1.672
H 0.618 -2.531 0.187
H -1.834 0.380 -1.686
H -2.823 -1.094 -1.814
H -2.814 -0.141 -0.312
H 2.227 1.165 -2.271

Changing bonds at start, saddle and product (Å; atoms numbered as listed): C2–H11 1.10, 1.09, 2.38; N5–O7 1.46, 2.40, 4.03; O7–H11 2.64, 2.20, 0.96